Isomers by computed energy, kJ/mol (electronic energies, gas phase; best shapes found; machine-learned potential, ±3 kJ/mol)

| isomer | energy |
|---|---|
| C[C@@]12C[C@@H](CO1)[C@H](F)O2 | 0 |
| F[C@@H]1O[C@@H]2CC[C@H]1CO2 | 7 |
| F[C@@H]1OC[C@@H]2C[C@H]1CO2 | 29 |
| OC[C@@H]1CC=CO[C@H]1F | 51 |
| OC[C@@H]1C=CCO[C@H]1F | 65 |
| F[C@H]1C[C@H]2CO[C@@H]1CO2 | 68 |
| O=C[C@@H]1C[C@H](CF)CO1 | 69 |

| isomer | energy |
|---|---|
| C/C=C1\OC(C)O[SiH2]1 | 0 |
| C/C=C1/O[SiH]1OCC | 10 |
| C=CC(=O)[SiH2]OCC | 44 |
| C=C=C(O)[SiH2]OCC | 120 |
| C=C/C(O)=[SiH]\OCC | 169 |